Isomers by computed energy, kJ/mol (electronic energies, gas phase; best shapes found; ±3 kJ/mol)

| isomer | energy |
|---|---|
| CP(C)CC(=N)c1ccc(F)cc1 | 0 |
| CP(C)C(=N)Cc1ccc(F)cc1 | 17 |
| CP(C)C/N=C/c1ccc(F)cc1 | 31 |
| CP(C)[C@H]1N[C@H]1c1ccc(F)cc1 | 87 |

---

| isomer | energy |
|---|---|
| CC(=N)Cc1ccc(C)cc1 | 0 |
| Cc1ccc([C@H]2N[C@H]2C)cc1 | 74 |
| C/C=[NH+]\[CH-]c1ccc(C)cc1 | 139 |

---

| isomer | energy |
|---|---|
| C/C=C/C[Si]1(N)COC1=N | 0 |
| C=C[C@H]1C[Si@@]2(N)CO[C@@]12N | 74 |
| C=C[C@H]1C[Si](=N)CO[C@H]1N | 105 |
| C=C[C@@H](C)[C@]1(N)OC[Si]1=N | 177 |
| C=C[C@H]1C[Si](=N)[C@@]1(N)OC | 178 |

---

| isomer | energy |
|---|---|
| C=C(CC)O/C=C1\[SiH2]C1NC | 0 |
| C=C(CC)OC#CC([SiH3])NC | 34 |
| CCC1=[O+][C-]=C(C([SiH3])NC)C1 | 91 |